Lowest calculated barriers found (electronic energies, gas phase; reactants and products apart; closed-shell steps only)

reaction, barrier, reaction energy (kJ/mol)
FC1NCC(=S)CO1 >> FC1([S-])C[NH+]=COC1  140 ± 2  +84 ± 2
FC1NCC(=S)CO1 >> F.S=C1CN=COC1  159 ± 2  +41 ± 2
FC1NCC(=S)CO1 >> F[C@@H]1OC[C@@]2(S)CN12  201 ± 2  +45 ± 2
FC1NCC(=S)CO1 >> C=C(S)CNC(=O)F  246 ± 2  -82 ± 2
FC1NCC(=S)CO1 >> FC1NCC(S)=CO1  250 ± 2  -10 ± 2
FC1NCC(=S)CO1 >> FC1NC=C(S)CO1  254 ± 2  -17 ± 2
FC1NCC(=S)CO1 >> OCC(=S)C/N=C\F  277 ± 2  +56 ± 2
FC1NCC(=S)CO1 >> OCC(=S)C/N=C/F  282 ± 2  +47 ± 2
FC1NCC(=S)CO1 >> C=NC(F)OCC=S  297 ± 9  +91 ± 2
C=NOCC=S.N[C@@H]1C[C@@H]1CO >> OC[C@H]1C[C@H]1NCNOCC=S  181 ± 4  -38 ± 4
CSN1COBO1 >> C=S=NCOBO  174 ± 2  -41 ± 2
CSN1COBO1 >> C=NSC.O=BO  255 ± 9  -101 ± 2